Lowest calculated barriers found (electronic energies, gas phase; products apart; from a machine-learned potential, ±0.6 kcal/mol)

product, barrier, reaction energy (kcal/mol)

# CCOC(O)(CN)NC
CCOC(=O)CN.CN	33.7	0.8  (loss of methylamine)
CCO.CNC(=O)CN	36.1	-2.3  (loss of ethanol)
C/N=C(\O)CN.CCO	41.6	15.2  (loss of ethanol)
CCO/C(CN)=N/C.O	50.5	11.5  (loss of water)
C=C.CNC(O)(O)CN	77.3	16.2  (loss of ethylene)